Calculated barriers (gas phase, no zero-point energy)

From CCC(=C=S)C(C)S
1. CC[C@@]1(C=S)S[C@@H]1C; Ea = 36.9 ± 2.1 kcal/mol
2. C/C=C(/CC)C(=S)S; Ea = 40.0 ± 0.6 kcal/mol  ([1,3] shift of a group)
3. CC=S.CCC=C=S; Ea = 46.0 ± 0.6 kcal/mol
4. CC=S.CCC#CS; Ea = 46.4 ± 0.6 kcal/mol
5. CC[C@@H](C#[S+])[C@@H](C)[S-]; Ea = 47.4 ± 0.6 kcal/mol  ([1,3] hydrogen shift)
6. CCC1=[C-][SH+]SC1C; Ea = 48.1 ± 0.6 kcal/mol
7. CCC1=C(S)SC1C; Ea = 50.0 ± 0.6 kcal/mol
8. C=CS.CCC#CS; Ea = 55.4 ± 0.6 kcal/mol

---

From C=C/C(CCl)=N\C#N
1. ClCC1=CCN=C=N1; Ea = 44.7 ± 0.6 kcal/mol  (ring closure (ring of 6))
2. N=C1C=CC(CCl)=N1; Ea = 77.4 ± 0.6 kcal/mol
3. N#C/N=C\C=C\CCl; Ea = 111.7 ± 0.8 kcal/mol

---

From O=C1CC[C@@H]2OC(=O)[C@@]1(F)O2
1. O=C(O)C1(F)OC=CCC1=O; Ea = 51.5 ± 0.8 kcal/mol
2. O=C1O[C@H]2CC=C(O)[C@]1(F)O2; Ea = 74.5 ± 0.8 kcal/mol  ([1,3] hydrogen shift)
3. O=C1C[C@H]2CO[C@]1(F)C(=O)O2; Ea = 79.7 ± 0.8 kcal/mol
4. O=COC1(F)C(=O)CCC1=O; Ea = 87.7 ± 0.8 kcal/mol
5. O=C1[C@H]2C[C@H]3O[C@]1(F)[C@]2(O)O3; Ea = 88.7 ± 0.8 kcal/mol
6. O=C=CC[C@@H]1OC(=O)[C@@H](F)O1; Ea = 96.6 ± 0.8 kcal/mol

---

From C=COC(=O)C=S(C)(=O)[O-]
1. C=CO.CS(=O)([O-])=C=C=O; Ea = 36.1 ± 0.7 kcal/mol
2. C=C([O-])/C(O)=C/S(C)(=O)=O; Ea = 88.5 ± 0.7 kcal/mol
3. C=COC1(O)C=S(=C)([O-])O1; Ea = 95.7 ± 0.8 kcal/mol